Ring closure (ring of 5), calculated (electronic energies, gas phase; closed-shell steps only; from a machine-learned potential, ±0.03 eV)

barrier in eV
C=NP(=[OH+])=C([S-])C=C(C)C>>C=[N+]1P(O)C([S-])=CC1(C)C  1.18
C#CSC(=C)OC>>COC1=[S+][C-]=CC1  1.77
C=CN=C=CCO>>OCC1[C]N=CC1  2.47
C=C=C(S)C1=C(C)C=CC1>>C=C1C(S)=C2CC1C=C2C  3.41